Calculated start, saddle point and product (electronic energies, gas phase; ±0.6 kcal/mol)

O/C=C/C#CCCNCl → C=C=C/C=C/O.C=NCl

Reactant (Å):
O 3.04 1.76 -2.49
C 2.12 1.28 -1.61
C 0.93 0.85 -2.03
C -0.05 0.34 -1.14
C -0.93 -0.09 -0.43
C -1.93 -0.63 0.50
C -1.28 -1.55 1.54
N -0.19 -0.95 2.31
Cl -0.78 0.40 3.23
H 3.83 2.02 -2.01
H 2.40 1.28 -0.56
H 0.70 0.87 -3.09
H -2.68 -1.19 -0.05
H -2.44 0.19 1.01
H -0.83 -2.41 1.03
H -2.02 -1.91 2.24
H 0.45 -0.51 1.65

Transition state (Å), 46.6 kcal/mol above it:
O 3.06 1.92 -1.71
C 2.14 1.20 -1.01
C 0.94 0.93 -1.52
C -0.02 0.18 -0.76
C -1.22 -0.26 -0.76
C -2.20 -0.86 -0.02
C -1.08 -1.45 1.50
N 0.06 -0.76 1.71
Cl -0.31 0.73 2.57
H 3.85 2.03 -1.18
H 2.43 0.86 -0.03
H 0.67 1.29 -2.51
H -2.58 -1.82 -0.35
H -2.95 -0.22 0.43
H -0.88 -2.46 1.15
H -1.89 -1.34 2.21
H 0.31 -0.24 0.37

Product (Å), at 17.2 kcal/mol:
O 2.82 2.01 -2.27
C 2.15 1.28 -1.32
C 0.87 0.93 -1.49
C 0.16 0.15 -0.49
C -1.09 -0.23 -0.59
C -2.34 -0.62 -0.68
C -1.00 -1.72 2.33
N 0.08 -1.11 2.63
Cl -0.20 0.40 3.44
H 3.71 2.16 -1.97
H 2.71 1.00 -0.44
H 0.35 1.23 -2.39
H -2.60 -1.56 -1.14
H -3.14 0.01 -0.30
H -0.88 -2.66 1.82
H -1.99 -1.35 2.56
H 0.71 -0.14 0.40

Changing bonds at start, saddle and product (Å; atoms numbered as listed): C6-C7 1.53, 1.98, 3.47; N8-H17 1.02, 1.46, 2.51; C4-H17 2.95, 1.25, 1.09